[R]C=CC=C with phosphaethene ([4+2] cycloaddition): calculated barriers for 6 substituents R (gas phase, no zero-point energy; relative to separate molecules; lowest routes found; ±3 kJ/mol)

R = cyclopropyl: C=C/C=C/C1CC1.C=P → C1=CC(C2CC2)PCC1

barrier, reaction energy (kJ/mol)
- carboxy  33  -178
- ethyl  33  -184
- cyanomethyl  36  -188
- ethynyl  38  -173
- dimethylamino  47  -160
- cyclopropyl  48  -182